Calculated reactions (gas phase, no zero-point energy; relative to separate molecules; machine-learned potential)

{"reactant": "C=CC(=C)NO.C[C@]12PN1[C@@H]2Br", "reactions_kcal_mol": [{"product": "C/C(=C\\CP1N2[C@H](Br)[C@]21C)NO", "barrier": 26.9, "error": 2.2, "type": "addition"}, {"product": "C/C=C(\\CP1N2[C@H](Br)[C@]21C)NO", "barrier": 28.7, "error": 0.8, "type": "addition"}, {"product": "C=C(CCP1N2[C@H](Br)[C@]21C)NO", "barrier": 33.5, "error": 0.9, "type": "addition"}]}

---

{"reactant": "C=C(C)/C(S)=C(\\F)C(C)=S", "reactions_kcal_mol": [{"product": "C=C(C)C(=S)/C(F)=C(/C)S", "barrier": 3.4, "error": 0.7, "type": "[1,5] hydrogen shift"}, {"product": "CC(=S)C1(F)CC(C)=C1S", "barrier": 42.6, "error": 0.7, "type": "ring closure (ring of 4)"}]}

---

{"reactant": "C1=NC=C2CC12.ClC1CC=CN1", "reactions_kcal_mol": [{"product": "Cl[C@H]1C[C@H]([C@@H]2N=C[C@H]3C[C@@H]23)C=N1", "barrier": 15.1, "error": 0.9, "type": "addition"}]}